Calculated reactions (electronic energies, gas phase; products apart)

O=[C:2]([CH2:1][SiH3:4])[Br:3] → O=[C:2]=[CH2:1].[Br:3][SiH3:4] (loss of ketene): broken C1–Si4, C2–Br3; formed Br3–Si4; barrier 1.40 ± 0.02 eV, ΔE = 0.31 ± 0.02 eV

O=[C:2]([CH2:1][SiH3])[Br:3] → O=[C:2]=[CH:1][SiH3].[BrH:3] (loss of hydrogen bromide): broken C1–H4, C2–Br3; formed Br3–H4; barrier 1.54 ± 0.02 eV, ΔE = 0.95 ± 0.02 eV

BrC([CH2:1][SiH3:3])=[O:2] → BrC(=[CH2:1])[O:2][SiH3:3] ([1,3] shift of a group): broken C1–Si3; formed O2–Si3; barrier 1.67 ± 0.02 eV, ΔE = 0.03 ± 0.02 eV

[SiH3][CH2:1]C(Br)=[O:2] → [SiH3]/[CH:1]=C(/Br)[OH:2] ([1,3] hydrogen shift): broken C1–H3; formed O2–H3; barrier 3.06 ± 0.02 eV, ΔE = 0.80 ± 0.02 eV

O=[C:2]([CH2:1][SiH3])[Br:3] → [O+]#[C-:2].[SiH3][CH2:1][Br:3] (loss of carbon monoxide): broken C1–C2, C2–Br3; formed C1–Br3; barrier 3.48 ± 0.02 eV, ΔE = 0.57 ± 0.02 eV


CS(=O)(=O)[CH2:1][C:2](=O)[Br:3] → CS(=O)(=O)[CH:1]=[C:2]=O.[BrH:3] (loss of hydrogen bromide): broken C1–H4, C2–Br3; formed Br3–H4; barrier 2.07 ± 0.02 eV, ΔE = 1.06 ± 0.03 eV

CS(=O)([CH2:1]C(=O)Br)=[O:2] → CS(=O)(=[CH:1]C(=O)Br)[OH:2] ([1,3] hydrogen shift): broken C1–H3; formed O2–H3; barrier 2.20 ± 0.03 eV, ΔE = 1.16 ± 0.02 eV

CS(=O)([CH2:1][C:2](=O)Br)=[O:3] → CS(=O)(=[CH2:1])[O:3][C:2](=O)Br ([1,3] shift of a group): broken C1–C2; formed C2–O3; barrier 2.75 ± 0.02 eV, ΔE = 1.85 ± 0.02 eV

O=C(Br)CS(=O)([CH3:1])=[O:2] → O=C(Br)CS(=O)(=[CH2:1])[OH:2] ([1,3] hydrogen shift): broken C1–H3; formed O2–H3; barrier 2.79 ± 0.02 eV, ΔE = 1.97 ± 0.02 eV

C[S:4](=O)(=O)[CH2:1][C:2](=O)[Br:3] → C[S:4](=O)(=O)[Br:3].O=[C:2]=[CH2:1] (loss of ketene): broken C1–S4, C2–Br3; formed Br3–S4; barrier 2.99 ± 0.02 eV, ΔE = 1.06 ± 0.02 eV


O=[C:2]([CH2:1]C1CC1)[Br:3] → O=[C:2]=[CH:1]C1CC1.[BrH:3] (loss of hydrogen bromide): broken C1–H4, C2–Br3; formed Br3–H4; barrier 1.71 ± 0.02 eV, ΔE = 1.31 ± 0.02 eV

O=[C:1](C[CH:3]1C[CH2:4]1)[Br:2] → O=[C:1]1C[CH:3]([Br:2])C[CH2:4]1 (rearrangement): broken C1–Br2, C3–C4; formed C1–C4, Br2–C3; barrier 3.01 ± 0.02 eV, ΔE = -0.84 ± 0.02 eV

BrC([CH2:1]C1CC1)=[O:2] → Br/C(=[CH:1]\C1CC1)[OH:2] ([1,3] hydrogen shift): broken C1–H3; formed O2–H3; barrier 3.31 ± 0.02 eV, ΔE = 0.89 ± 0.02 eV

BrC([CH2:1][CH:3]1C[CH2:4]1)=[O:2] → BrC(=[CH2:1])[OH:2].C1[CH:3]=[CH:4]1 (fragmentation): broken C1–C3, C4–H5; formed O2–H5; barrier 3.64 ± 0.02 eV, ΔE = 3.11 ± 0.02 eV

Br[C:1](CC1C[CH2:3]1)=[O:2] → Br[C@@:1]1([OH:2])C[C@@H]2C[C@@H:3]21 (rearrangement): broken C3–H4; formed C1–C3, O2–H4; barrier 3.89 ± 0.02 eV, ΔE = 0.91 ± 0.02 eV


C=C[CH2:1][C:2](=O)[Br:3] → C=C[CH:1]=[C:2]=O.[BrH:3] (loss of hydrogen bromide): broken C1–H4, C2–Br3; formed Br3–H4; barrier 1.80 ± 0.02 eV, ΔE = 1.12 ± 0.02 eV

O=[C:1](C[CH:3]=[CH2:4])[Br:2] → O=[C:1]1C[CH:3]([Br:2])[CH2:4]1 (rearrangement): broken C1–Br2; formed C1–C4, Br2–C3; barrier 2.89 ± 0.02 eV, ΔE = 0.32 ± 0.02 eV

C=C[CH2:1]C(Br)=[O:2] → C=C/[CH:1]=C(\Br)[OH:2] ([1,3] hydrogen shift): broken C1–H3; formed O2–H3; barrier 3.17 ± 0.02 eV, ΔE = 0.63 ± 0.02 eV

C=C[CH2:1][C:2](=O)[Br:3] → C=C[CH2:1][Br:3].[O+]#[C-:2] (loss of carbon monoxide): broken C1–C2, C2–Br3; formed C1–Br3; barrier 3.20 ± 0.09 eV, ΔE = 0.43 ± 0.02 eV

BrC([CH2:1][CH:3]=[CH2:4])=[O:2] → BrC(=[CH2:1])[OH:2].[CH:3]#[CH:4] (loss of acetylene): broken C1–C3, C4–H5; formed O2–H5; barrier 3.43 ± 0.02 eV, ΔE = 2.51 ± 0.02 eV

C=[CH:4][CH2:1][C:2](=O)[Br:3] → C=[CH:4][C:2](=O)[CH2:1][Br:3] (rearrangement): broken C1–C4, C2–Br3; formed C1–Br3, C2–C4; barrier 3.52 ± 0.03 eV, ΔE = 0.26 ± 0.02 eV